Computed reactant, transition state and product (electronic energies, gas phase; machine-learned potential, ±0.4 kcal/mol)

COCSCO → C=O.COCS (loss of formaldehyde)

Reactant (Å):
C -0.36 -1.17 -1.92
O -0.87 -0.92 -0.63
C -0.90 0.44 -0.31
S 0.73 1.17 0.00
C 1.05 0.36 1.58
O 0.19 0.78 2.62
H -0.96 -0.66 -2.68
H 0.68 -0.85 -2.01
H -0.42 -2.24 -2.08
H -1.34 1.03 -1.12
H -1.49 0.55 0.59
H 2.10 0.55 1.81
H 0.89 -0.71 1.47
H 0.28 1.73 2.70

Transition state (Å), 54.5 kcal/mol above it:
C -0.43 -0.87 -2.10
O -0.75 -0.94 -0.73
C -0.85 0.30 -0.12
S 0.79 1.09 0.14
C 1.07 0.09 2.00
O 0.25 0.86 2.66
H -1.16 -0.26 -2.64
H 0.57 -0.43 -2.25
H -0.44 -1.88 -2.49
H -1.45 1.00 -0.71
H -1.29 0.17 0.87
H 2.15 0.25 2.08
H 0.80 -0.95 1.80
H 0.32 1.65 1.49

Product (Å), at 15.1 kcal/mol:
C -0.21 -0.85 -1.85
O -0.56 -0.51 -0.52
C -0.95 0.82 -0.38
S 0.38 2.04 -0.56
C 0.87 -0.62 2.44
O 0.78 0.57 2.60
H -1.06 -0.69 -2.52
H 0.64 -0.25 -2.19
H 0.06 -1.90 -1.85
H -1.70 1.09 -1.14
H -1.39 0.93 0.61
H 1.12 -1.29 3.28
H 0.70 -1.08 1.46
H 0.90 1.81 0.66

Changing bonds at start, saddle and product (Å; atoms numbered as listed): S4–C5 1.81, 2.13, 4.04; O6–H14 0.96, 1.41, 2.30; S4–H14 2.80, 1.53, 1.34